Isomers by computed energy, kcal/mol (gas phase, no zero-point energy; best shapes found; from a machine-learned potential)

isomer,energy
N=C(CO)C(=S)CBr,0.0
NC1(C(=S)CBr)CO1,14.3 ± 0.6
NC1(/C(S)=C\Br)CO1,19.1 ± 0.6
C=[O+]/C(N)=C(/[S-])CBr,33.6 ± 2.1
S[C@@]1(CBr)N[C@]12CO2,38.1 ± 0.6

isomer,energy
OP1CNCC(=S)O1,0.0
OP1CNC=C(S)O1,1.8 ± 0.6
OP1CN2CC2(S)O1,20.4 ± 0.6
O=PCNCC(=O)S,24.0 ± 0.6
O/P=C/NCC(O)=S,25.8 ± 0.6